Lowest calculated barriers found (gas phase, no zero-point energy; products apart; closed-shell steps only)

product, barrier, reaction energy (kcal/mol)

Start: CC[C@H]1C(=O)NC(=O)[C@H]1C#N
CC[C@H]1C(O)=NC(=O)[C@H]1C#N	54.3 ± 0.8	15.5 ± 0.8
CC[C@H]1C(=O)N=C(O)[C@H]1C#N	57.1 ± 0.8	16.4 ± 0.8
C=C.N#CC1C=C(O)NC1=O	69.4 ± 0.8	51.1 ± 0.8
N=C1CC[C@H]2C(=O)NC(=O)[C@@H]12	95.1 ± 0.8	-3.2 ± 0.8
CCC(CC#N)C(=O)N=C=O	109.3 ± 0.8	13.7 ± 0.8
CCCC(C#N)C(=O)N=C=O	109.4 ± 0.8	18.3 ± 0.8

Start: O=C1NC(=O)[C@H](C2CC2)[C@H]1S
O=C1N=C(O)[C@H](C2CC2)[C@H]1S	54.3 ± 0.8	16.0 ± 0.8
O=C1N=C(O)[C@H](S)[C@H]1C1CC1	55.6 ± 0.8	17.1 ± 0.8
O=C(N[C]O)C(C=S)C1CC1	70.6 ± 0.8	62.2 ± 0.8
C=CC[C@H]1C(=O)NC(=O)[C@@H]1S	71.3 ± 2.1	-6.4 ± 0.8
NC(=O)C(S)C(=C=O)C1CC1	84.7 ± 0.8	30.1 ± 0.8
NC(=O)C(C(S)=C=O)C1CC1	86.0 ± 0.8	30.1 ± 0.8
O=C(C=S)NC(=O)CC1CC1	87.1 ± 0.8	26.9 ± 0.8

Start: CC(C)[C@H]1C(=O)NC(=O)[C@H]1F
CC(C)[C@H]1C(O)=NC(=O)[C@H]1F	55.4 ± 0.8	15.8 ± 0.8
CC(C)[C@H]1C(=O)N=C(O)[C@H]1F	55.6 ± 0.8	16.1 ± 0.8
CC(C)C1=C(O)NC(=O)C1F	82.3 ± 0.8	22.9 ± 0.8
C[C@H]1C[C@]2(O)NC(=O)[C@H]1[C@@H]2F	87.7 ± 0.8	10.7 ± 0.8
CC(C)/C=C(\F)C(=O)NC=O	92.2 ± 2.1	26.8 ± 0.8

Start: N#C[C@H]1C(=O)NC(=O)[C@@H]1[SiH3]
N#C[C@H]1C(=O)N=C(O)[C@@H]1[SiH3]	53.7 ± 0.7	15.3 ± 0.7
N#C[C@H]1C(O)=NC(=O)[C@@H]1[SiH3]	56.0 ± 0.7	15.9 ± 0.7
N#CC1=C(O)NC(=O)C1[SiH3]	71.4 ± 0.7	11.9 ± 0.7
O=C1NC(=O)[C@@]2(C=N2)[C@H]1[SiH3]	77.2 ± 2.1	35.6 ± 0.7
N#CC(C(N)=O)C([SiH3])=C=O	79.7 ± 0.7	22.6 ± 0.7
N#CC(C=[SiH2])C(=O)NC=O	82.4 ± 0.7	49.2 ± 0.7
N=C=CC([SiH3])C(=O)N=C=O	88.2 ± 0.7	39.5 ± 0.7

Start: CS[C@H]1C(=O)NC(=O)[C@@H]1C(F)F
CS[C@H]1C(O)=NC(=O)[C@@H]1C(F)F	54.4 ± 0.8	16.4 ± 0.8
CSC(CC(F)F)C(=O)N=C=O	114.3 ± 0.8	17.7 ± 0.8

Start: O=C(O)C[C@H]1C(=O)NC(=O)[C@@H]1OC(F)(F)F
O=C(O)C[C@H]1C(O)=NC(=O)[C@@H]1OC(F)(F)F	55.3 ± 1.1	17.3 ± 1.1
O=C1N=C2OC(O)(O)C[C@@H]2[C@H]1OC(F)(F)F	61.6 ± 1.1	33.7 ± 1.1
O=C1NC(=O)[C@H](OC(F)(F)F)[C@H]1C=C(O)O	75.1 ± 1.1	23.7 ± 1.1
NC(=O)C(CC(=O)O)C(=C=O)OC(F)(F)F	86.5 ± 1.1	40.7 ± 1.1
O=C=NC(=O)C(CCC(=O)O)OC(F)(F)F	113.5 ± 1.1	17.7 ± 1.1

Start: C=C(C)[C@H]1C(=O)NC(=O)[C@@H]1C
CC(C)=CC(C)C(=O)N=C=O	72.3 ± 0.8	18.5 ± 0.8
C=CC(=O)N/C(O)=C\C(=C)C	87.0 ± 0.8	37.7 ± 0.8
C=C(C)CC(C)C(=O)N=C=O	108.1 ± 0.8	19.2 ± 0.8
C=C(C)C(CC)C(=O)N=C=O	109.1 ± 0.8	20.5 ± 0.8

Start: O=C1NC(=O)[C@H](c2cccs2)[C@@H]1CCO
O=C1N=C(O)[C@H](c2cccs2)[C@@H]1CCO	55.1 ± 1.1	16.7 ± 1.1
O=C=NC(=O)C(CCCO)c1cccs1	108.2 ± 1.1	19.6 ± 1.1